Computed reactions, easiest found (gas phase, no zero-point energy; products apart; closed-shell steps only; from a machine-learned potential)

C#CC(=C)[C@H]1C[C@@H]1F

| product | barrier (kcal/mol) | reaction energy (kcal/mol) |
|---|---|---|
| C#C/C(C)=C/C=C/F | 58.7 ± 2.1 | -13.6 ± 0.6 |
| C#C/C(C)=C/C(=C)F | 84.5 ± 2.1 | -13.8 ± 0.6 |

---

Nc1nc(=O)[nH]cc1Br

| product | barrier (kcal/mol) | reaction energy (kcal/mol) |
|---|---|---|
| Nc1nc(O)ncc1Br | 36.5 ± 0.6 | -2.1 ± 0.6 |
| N=c1[nH]c(=O)[nH]cc1Br | 44.3 ± 0.6 | 1.2 ± 0.6 |
| Nc1[nH]c(=O)ncc1Br | 72.7 ± 0.6 | 7.0 ± 0.6 |
| N=C1N=C([O-])[NH+]=CC1Br | 82.7 ± 0.6 | 42.6 ± 0.6 |
| N=C=NC(=O)N/C=C/Br | 106.7 ± 0.7 | 32.3 ± 0.6 |

---

CC(=N)CPS

| product | barrier (kcal/mol) | reaction energy (kcal/mol) |
|---|---|---|
| CC(=[NH2+])CP[S-] | 7.0 ± 0.4 | 3.9 ± 0.4 |
| C/C(N)=C/PS | 59.6 ± 0.4 | 0.1 ± 0.4 |
| C.N#CCPS | 80.3 ± 0.4 | 5.2 ± 0.4 |